Calculated start, saddle point and product (gas phase, no zero-point energy; ±2 kJ/mol)

COC(C)(C)C(C)Br → COC(C)C(C)(C)Br

Start (Å)
C 1.20 1.23 -1.33
O 1.09 -0.08 -0.83
C -0.16 -0.52 -0.26
C -0.34 -1.94 -0.76
C -1.35 0.34 -0.68
C 0.09 -0.51 1.26
C 0.43 0.83 1.87
Br -1.45 -1.24 2.24
H 2.23 1.35 -1.63
H 0.96 1.99 -0.58
H 0.56 1.39 -2.20
H 0.54 -2.53 -0.50
H -0.43 -1.92 -1.85
H -1.22 -2.40 -0.34
H -1.28 1.36 -0.33
H -1.43 0.34 -1.76
H -2.26 -0.10 -0.27
H 0.89 -1.22 1.46
H -0.38 1.55 1.75
H 1.33 1.23 1.40
H 0.62 0.72 2.93

Saddle point (Å), 196 kJ/mol above the start
C 1.23 1.23 -1.29
O 1.06 -0.10 -0.76
C -0.42 -0.60 -0.19
C -0.58 -2.00 -0.69
C -1.53 0.34 -0.51
C 0.63 -0.29 0.75
C 0.75 0.92 1.60
Br -1.49 -1.37 2.48
H 2.28 1.48 -1.21
H 0.63 1.96 -0.75
H 0.92 1.20 -2.33
H 0.31 -2.59 -0.50
H -0.80 -1.99 -1.76
H -1.41 -2.44 -0.14
H -1.37 1.35 -0.14
H -1.72 0.35 -1.58
H -2.40 -0.06 0.01
H 1.20 -1.15 1.09
H 0.04 1.70 1.35
H 1.77 1.31 1.55
H 0.54 0.60 2.62

Product (Å), 2 kJ/mol from the start
C 1.11 1.23 -1.53
O 1.11 -0.08 -1.01
C -0.68 -0.76 0.45
C -0.83 -2.05 -0.34
C -1.72 0.26 0.02
C 0.78 -0.25 0.37
C 1.10 0.95 1.23
Br -1.03 -1.22 2.34
H 1.89 1.85 -1.09
H 0.15 1.74 -1.41
H 1.31 1.12 -2.59
H -0.13 -2.81 0.02
H -0.61 -1.85 -1.39
H -1.84 -2.44 -0.25
H -1.65 1.18 0.59
H -1.58 0.48 -1.04
H -2.72 -0.15 0.16
H 1.40 -1.09 0.70
H 0.48 1.81 1.01
H 2.14 1.24 1.08
H 0.97 0.70 2.28

Changing bonds at start, saddle and product (Å; atoms numbered as listed): O2-C3 1.44, 1.67, 2.40; C6-Br8 1.97, 2.95, 2.84; O2-C6 2.35, 1.58, 1.43; C3-Br8 2.91, 2.98, 1.98


C=C(OC)C(C)/C=C\C → C/C=C\C(C)=C(\C)OC ([1,3] hydrogen shift)

Start (Å)
C -1.96 0.90 0.21
C -1.04 0.12 -0.36
O -0.93 -0.14 -1.68
C -1.88 0.49 -2.53
C 0.03 -0.61 0.42
C -0.12 -2.12 0.26
C 1.40 -0.17 -0.03
C 2.31 0.48 0.69
C 2.19 0.95 2.11
H -2.73 1.42 -0.35
H -1.95 1.04 1.28
H -1.80 1.57 -2.45
H -2.89 0.18 -2.27
H -1.64 0.17 -3.54
H -0.12 -0.35 1.47
H 0.63 -2.64 0.86
H 0.03 -2.41 -0.78
H -1.11 -2.45 0.57
H 1.64 -0.42 -1.06
H 3.26 0.71 0.20
H 2.96 0.48 2.73
H 2.36 2.02 2.17
H 1.22 0.73 2.54

Saddle point (Å), 332 kJ/mol above the start
C -1.79 0.15 0.73
C -0.82 -0.12 -0.27
O -0.73 0.41 -1.50
C -1.50 1.58 -1.75
C 0.13 -1.06 0.22
C -0.27 -2.53 0.29
C 1.57 -0.88 -0.11
C 2.30 0.20 0.21
C 1.81 1.38 0.98
H -2.83 0.35 0.48
H -1.45 0.75 1.57
H -1.35 2.30 -0.94
H -2.56 1.34 -1.83
H -1.14 1.98 -2.69
H -0.85 -0.79 1.32
H 0.28 -3.05 1.08
H -0.04 -3.02 -0.65
H -1.34 -2.64 0.48
H 2.06 -1.69 -0.63
H 3.34 0.21 -0.10
H 2.57 1.73 1.68
H 1.58 2.22 0.32
H 0.91 1.14 1.54

Product (Å), 7 kJ/mol from the start
C -2.25 -0.30 0.37
C -0.85 -0.24 -0.16
O -0.59 0.79 -1.03
C -1.19 2.04 -0.74
C 0.12 -1.14 0.06
C -0.07 -2.41 0.84
C 1.46 -1.02 -0.55
C 2.30 0.02 -0.47
C 2.04 1.31 0.25
H -2.96 -0.29 -0.46
H -2.48 0.56 1.01
H -0.92 2.38 0.27
H -2.27 2.01 -0.84
H -0.78 2.74 -1.46
H -2.42 -1.19 0.96
H 0.59 -2.42 1.71
H 0.21 -3.27 0.23
H -1.09 -2.56 1.19
H 1.81 -1.91 -1.06
H 3.26 -0.08 -0.96
H 2.92 1.62 0.80
H 1.80 2.10 -0.46
H 1.21 1.21 0.94

Bond lengths, start to saddle to product (Å; atoms in order): C5-H15 1.09, 1.50, 2.70; C1-H15 2.56, 1.45, 1.08